[1,5] shift of a group, calculated (electronic energies, gas phase; closed-shell steps only; machine-learned potential)

(barrier, reaction energy; kcal/mol)
BCC1=C(C#C)C(=N)CN1>>BC=C=C1C(=C)NCC1=N  19 ± 1  +2 ± 1
C=C1C(C(C)C)=C(Cl)C2CN12>>CC(C)C1=C2CN2CC=C1Cl  42 ± 1  +18 ± 1
C=C/C(N)=C(/N=C)C(=O)O>>C=NC(=C=O)/C(N)=C\CO  45 ± 1  +35 ± 1
C=C(C#N)/C(C)=C(/Cl)OC>>CC/C(C#N)=C(/C)C(=O)Cl  51 ± 1  -28 ± 1
CC1=CC(=O)C(=O)S1>>CC(=S)/C=C1/OC1=O  54 ± 1  +48 ± 1
COC1C=C(F)C(=S)C(=O)O1>>COSc1c(F)ccoc1=O  63 ± 1  +2 ± 1
C=NC#CC(=O)OCC>>CCOCN=C=C=C=O  67 ± 1  -1 ± 1
CS/N=C(/F)C(C)=N>>CN/C(C)=C(/F)N=S  70 ± 1  +13 ± 1
OB(O)[C@H]1CC[C@H]1c1cccs1>>OB(O)[C@H]1CCC=C2C=C[C@@H]1S2  71 ± 2  +29 ± 1
C=CC1=C([SiH2]C)CC1>>CC/C=C1/CCC1=[SiH2]  74 ± 1  +29 ± 1
Cc1ccc([C@H]2CC[C@H]2OC(F)(F)F)cc1>>CC12C=CC(=CC(OC(F)(F)F)CC1)C=C2  83 ± 2  +43 ± 1
c1csc(C2CCC2)c1>>C1=CC2CCCC=C1S2  85 ± 2  +30 ± 1